Calculated reactions, lowest barriers found (electronic energies, gas phase; products apart; ±0.6 kcal/mol)

C[C@@]1(N)PO[C@H]1N
  CC(N)(C=[NH2+])P[O-]   ΔE 3.0 kcal/mol, barrier 25.7 kcal/mol  (ring opening)
  C/C(N)=C\N.O=P   ΔE 24.8 kcal/mol, barrier 27.0 kcal/mol  (retro-[2+2] cycloaddition)
  CC(N)=P.NC=O   ΔE 5.7 kcal/mol, barrier 53.0 kcal/mol  (retro-[2+2] cycloaddition)
  C[C@@]1([NH3+])[P-]O[C@H]1N   ΔE 48.8 kcal/mol, barrier 53.4 kcal/mol  ([1,3] hydrogen shift)

CP(O)C(CCN)SN
  CP(=[OH+])=C([S-])CCN.N   ΔE 1.4 kcal/mol, barrier 53.4 kcal/mol  (loss of ammonia)
  C=CC(SN)P(C)O.N   ΔE 15.1 kcal/mol, barrier 69.8 kcal/mol  (loss of ammonia)

CCCCOC(N)S
  CCCCOC([NH3+])[S-]   ΔE 19.2 kcal/mol, barrier 30.9 kcal/mol  ([1,3] hydrogen shift)
  CCCCO.NC=S   ΔE 2.4 kcal/mol, barrier 33.5 kcal/mol
  CCCCOC=N.S   ΔE 6.2 kcal/mol, barrier 38.3 kcal/mol  (loss of hydrogen sulfide)
  CCCCO.N=CS   ΔE 13.5 kcal/mol, barrier 55.9 kcal/mol
  CCCCOC(N)=S.[H][H]   ΔE 6.8 kcal/mol, barrier 74.2 kcal/mol  (loss of hydrogen)

C[C@@H]1NCC(=S)C[C@H]1N
  C[C@@H]1N[C@@H]2S[C@@H]2C[C@H]1N   ΔE 0.5 kcal/mol, barrier 38.6 kcal/mol
  C[C@@H]1NCC([S-])=C[C@H]1[NH3+]   ΔE 30.2 kcal/mol, barrier 54.0 kcal/mol  ([1,3] hydrogen shift)
  C=C1CN[C@@H](C)[C@H](N)S1   ΔE 3.4 kcal/mol, barrier 56.2 kcal/mol  ([1,3] shift of a group)
  CC1=CCC(=S)CN1.N   ΔE 10.6 kcal/mol, barrier 76.6 kcal/mol  (loss of ammonia)
  C[C@@H](N)[C@H](C)N1CC1=S   ΔE 29.2 kcal/mol, barrier 108.5 kcal/mol
  C/C=N\CC(=S)CCN   ΔE 18.5 kcal/mol, barrier 110.9 kcal/mol